Loss of propene, calculated barrier and reaction energy (electronic energies, gas phase; products apart; closed-shell steps only; machine-learned potential)

barrier, reaction energy in kJ/mol
- CC(C)CC(S)CO → C=CC.CC(S)CO: 400 ± 9, 100 ± 2
- CC(CO)[Si](C)(C)C → C=CC.C[Si](C)(C)O: 210 ± 2, -61 ± 2
- C/C=C/N(C)CCC → C=CC.CC/C=N\C: 258 ± 3, 82 ± 2
- C/C=C(/F)N(OC)C(C)C → C=CC.CC/C(F)=N\OC: 227 ± 3, 43 ± 3
- CC(CO)B(O)O → C=CC.OB(O)O: 165 ± 2, -11 ± 2
- CCCNC(O)=C=C=O → C=CC.N=C(O)C=C=O: 243 ± 3, 48 ± 3